Addition, calculated barrier (electronic energies, gas phase; relative to separate molecules; closed-shell steps only; from a machine-learned potential)

(barrier; kcal/mol)
- BO.NC(=O)CCC(=O)O → NC(=O)CCC(O)OBO: 12 ± 1
- NC(=O)CCC(=O)O.NO → NC(=O)CCC(O)(O)NO: 30 ± 1
- C#N.CC(=O)NF → C/C(=N/F)OC=N: 35 ± 1
- CC(C)CC(N)=O.F → CC(C)CC(N)(O)F: 27 ± 1
- C=CC=C.COCCC(N)=O → C/C=C\CCOCCC(N)=O: 55 ± 2
- CCO.NC(=O)CF → CCOC(N)(O)CF: 38 ± 1
- CS.NC(=O)CC=O → CSC(O)CC(N)=O: 35 ± 1
- CC(=O)NS(C)(=O)=O.O=[O+][O-] → CC(=O)NS(=O)(=O)COOO: 33 ± 2
- C=P.CC(=O)OCC(N)=O → CC(=O)O/C=C(/N)OCP: 44 ± 1
- C=COC.NC(=O)CC1CO1 → COCCNC(=O)CC1CO1: 78 ± 1
- CC(=O)NC(=O)O.c1cc[nH]c1 → C[C@@](O)(NC(=O)O)[C@@H]1C=CN=C1: 51 ± 1
- CC(=O)Nc1ccco1.P → CC(=O)N[C@@H]1OC=C[C@H]1P: 48 ± 2
- C=C/C=C/OC.CNC(C)=O → COC/C=C\CCNC(C)=O: 51 ± 2
- C[SiH](C)C.N#CO → C[Si](C)(C)/N=C/O: 38 ± 1
- CC(=O)NC1CC1.CN → CNC(C)(O)NC1CC1: 42 ± 1